Easiest reactions found, calculated (electronic energies, gas phase; products apart, ions in contact; closed-shell steps only; from a machine-learned potential)

product, barrier, reaction energy (eV)

# CS/C(C)=N\[OH2+]
C[SH+]/C(C)=N\O	0.22 ± 0.02	-0.27 ± 0.02
CN=C=[S+]C.O	0.47 ± 0.02	-1.95 ± 0.02
CSC1=[NH+]C1.O	0.88 ± 0.02	-1.19 ± 0.02
CC1=N[S+]1C.O	0.94 ± 0.09	-0.96 ± 0.02
CS/C(C)=[NH+]\O	1.25 ± 0.02	-1.20 ± 0.02

---

# C/C(O)=N\[OH2+]
C/C(O)=[NH+]\O	1.28 ± 0.02	-1.13 ± 0.02
CN=C=[OH+].O	1.51 ± 0.02	-1.37 ± 0.02
CC(=O)N[OH2+]	2.00 ± 0.02	0.61 ± 0.02

---

# CC1=C(N)C(C)CO1
CC(=O)[C@]1(N)C[C@@H]1C	2.26 ± 0.09	0.16 ± 0.02
C=C=C(N)C(C)CO	3.62 ± 0.02	1.06 ± 0.03
CCCOC(C)=C=N	4.49 ± 0.09	1.27 ± 0.02

---

# C=CC(F)(/C=C/O)ONCN
C/C=C(F)/C=C/O.NCN=O	1.96 ± 0.04	0.81 ± 0.03
C=C/C(F)=C\CO.NCN=O	2.05 ± 0.03	1.18 ± 0.03
C=C[C@]1(F)C[C@H](O)NCNO1	2.29 ± 0.03	-0.51 ± 0.03
C=CC(=C=CO)ONCN.F	2.50 ± 0.03	1.20 ± 0.03
C=CC(O)(F)/C=C/O.N=CN	2.69 ± 0.03	-1.44 ± 0.03
C=CC(F)(CC=O)ONCN	2.79 ± 0.03	-0.47 ± 0.03

---

# CC#CPC1NOCO1
C1=NOCO1.CC=C=P	1.74 ± 0.03	0.41 ± 0.03

---

# BC[C@]1(O)N[C@@H]1C
BCC(=O)C(C)N	1.75 ± 0.02	-0.95 ± 0.02
CC1[NH2+][BH2-]CC1=O	1.76 ± 0.02	-2.09 ± 0.02
BCC(=O)NCC	2.35 ± 0.02	-1.47 ± 0.02